Calculated reaction path (gas phase, no zero-point energy; ±1.2 kcal/mol)

CC[C@@H]1C[C@H](O)[C@]2(C)O[C@H]12 → CC[C@@H]1C[C@H](O)[C@H](C)C1=O

Reactant (Å):
C -1.66 -0.41 2.66
C -1.70 -0.74 1.17
C -0.88 0.22 0.31
C -1.00 -0.06 -1.19
C 0.33 0.37 -1.82
O 0.70 -0.38 -2.97
C 1.34 0.25 -0.70
C 2.73 0.77 -0.86
O 1.21 -1.03 -0.04
C 0.61 0.14 0.56
H -2.02 0.60 2.85
H -0.64 -0.48 3.05
H -2.28 -1.10 3.23
H -1.33 -1.75 1.00
H -2.74 -0.72 0.82
H -1.19 1.25 0.53
H -1.85 0.43 -1.65
H -1.11 -1.14 -1.35
H 0.29 1.41 -2.16
H 0.77 -1.30 -2.69
H 2.72 1.84 -1.07
H 3.22 0.27 -1.69
H 3.31 0.59 0.05
H 1.05 0.44 1.50

Transition state (Å), 66.2 kcal/mol above it:
C -1.52 -0.72 2.63
C -1.62 -0.91 1.13
C -0.86 0.16 0.37
C -0.99 0.08 -1.16
C 0.20 0.87 -1.70
O 0.54 0.62 -3.05
C 1.27 0.55 -0.70
C 2.68 0.36 -1.04
O 1.24 -0.95 1.15
C 0.71 0.12 0.59
H -1.91 0.25 2.93
H -0.48 -0.79 2.95
H -2.09 -1.49 3.16
H -1.22 -1.89 0.85
H -2.66 -0.88 0.81
H -1.21 1.14 0.69
H -1.95 0.44 -1.54
H -0.88 -0.97 -1.47
H -0.01 1.95 -1.65
H 0.59 -0.33 -3.17
H 3.03 1.13 -1.73
H 2.80 -0.60 -1.56
H 3.28 0.29 -0.14
H 0.92 1.06 1.20

Product (Å), at -18.3 kcal/mol:
C -1.65 -0.92 2.61
C -1.48 -1.08 1.10
C -0.80 0.12 0.45
C -0.89 0.19 -1.08
C 0.20 1.19 -1.45
O 0.50 1.25 -2.83
C 1.38 0.85 -0.52
C 2.37 -0.14 -1.13
O 1.29 -0.22 1.65
C 0.70 0.21 0.69
H -2.26 -0.04 2.84
H -0.69 -0.81 3.09
H -2.15 -1.79 3.04
H -0.90 -1.98 0.88
H -2.46 -1.21 0.63
H -1.22 1.04 0.86
H -1.87 0.48 -1.45
H -0.64 -0.79 -1.51
H -0.16 2.20 -1.21
H 0.82 0.38 -3.10
H 2.89 0.30 -1.97
H 1.87 -1.06 -1.47
H 3.10 -0.43 -0.37
H 1.92 1.74 -0.20

Changing bonds at start, saddle and product (Å; atoms numbered as listed): C7–O9 1.44, 2.38, 2.42; C10–H24 1.08, 1.14, 2.15; C7–H24 2.23, 2.00, 1.09